Calculated reaction energies (gas phase, no zero-point energy; relative to separate molecules; products apart, ions in contact; closed-shell steps only; ±0.6 kcal/mol)

reactant: COC[CH2:1]Br.O[BH2:2]
product: COC[CH:1](Br)[BH:2]O.[H:3][H:4]
bonds: broken C1-H3, B2-H4; formed C1-B2, H3-H4
reaction energy: 1.8 kcal/mol

reactant: BrCCO[CH3:1].O[BH2:2]
product: O[BH:2][CH2:1]OCCBr.[H:3][H:4]
bonds: broken C1-H3, B2-H4; formed C1-B2, H3-H4
reaction energy: 0.6 kcal/mol

reactant: CO[CH2:1]CBr.O[BH2:2]
product: CO[CH:1](CBr)[BH:2]O.[H:3][H:4]
bonds: broken C1-H3, B2-H4; formed C1-B2, H3-H4
reaction energy: 3.2 kcal/mol

reactant: N[C:1](CCBr)=[O:2].N[OH:3]
product: N[C:1](CCBr)([OH:2])[O:3]N
bonds: broken O3-H4; formed C1-O3, O2-H4
reaction energy: -0.3 kcal/mol

reactant: N[OH:3].O=[C:1](CCBr)[NH2:2]
product: N[O:3][C:1](=O)CCBr.[NH3:2]
bonds: broken C1-N2, O3-H4; formed C1-O3, N2-H4
reaction energy: -1.3 kcal/mol

reactant: C[O:2][C:1](=O)CCBr.O[NH2:3]
product: C[OH:2].O=[C:1](CCBr)[NH:3]O
bonds: broken C1-O2, N3-H4; formed C1-N3, O2-H4
reaction energy: 2.2 kcal/mol

reactant: CC(Br)[SiH3:1].N[OH:2]
product: CC(Br)[SiH2:1][O:2]N.[H:3][H:4]
bonds: broken Si1-H3, O2-H4; formed Si1-O2, H3-H4
reaction energy: -18.1 kcal/mol

reactant: C[CH:1](Br)[SiH3:2].N[OH:3]
product: C[CH2:1]Br.N[O:3][SiH3:2]
bonds: broken C1-Si2, O3-H4; formed C1-H4, Si2-O3
reaction energy: -21.7 kcal/mol

reactant: C[Si](C)(C)C[CH2:1][Br:2].O[NH2:3]
product: C[Si](C)(C)C[CH2:1][NH2+:3]O.[Br-:2]
bonds: broken C1-Br2; formed C1-N3
reaction energy: -4.4 kcal/mol

reactant: O=[C:1](CCBr)[OH:2].[NH2:3][OH:4]
product: O=[C:1](CCBr)[NH2+:3][O-:4].[OH2:2]
bonds: broken C1-O2, O4-H5; formed C1-N3, O2-H5
reaction energy: 30.9 kcal/mol

reactant: O=[C:1](CCBr)[OH:2].O[NH2:3]
product: O=[C:1](CCBr)[NH:3]O.[OH2:2]
bonds: broken C1-O2, N3-H4; formed C1-N3, O2-H4
reaction energy: -2.2 kcal/mol

reactant: N[OH:3].O=[C:2](O)[CH2:1]CBr
product: BrC[CH3:1].N[O:3][C:2](=O)O
bonds: broken C1-C2, O3-H4; formed C1-H4, C2-O3
reaction energy: -3.1 kcal/mol